Computed reactions, easiest found (electronic energies, gas phase; relative to the pair in contact; products in contact; machine-learned potential, ±0.03 eV)

Start: COc1ccc(CC#N)cc1.C[O-]
1. CO.COc1ccc([CH-]C#N)cc1; ΔE -0.55 eV; barrier 0.04 eV  (hydrogen transfer between molecules)
2. COCc1ccc(OC)cc1.[C-]#N; ΔE -0.11 eV; barrier 1.67 eV  (substitution at carbon)


Start: C=[O+]C.N#CCCC#N
1. COC[N+]#CCCC#N; ΔE -0.11 eV; barrier 0.07 eV  (addition)


Start: N#CCO.O=N[O-]
1. O=NOCO.[C-]#N; ΔE 0.85 eV; barrier 2.15 eV  (substitution at carbon)
2. O=C(CO)/N=N/[O-]; ΔE -0.51 eV; barrier 2.32 eV
3. N#C[CH-]ON=O.O; ΔE 1.29 eV; barrier 3.69 eV
4. CC#N.O=NO[O-]; ΔE 2.89 eV; barrier 4.06 eV


Start: CCC#N.O=[N+]=O
1. CCC#[N+][O-].N#[O+]; ΔE 0.41 eV; barrier 1.75 eV  (substitution at oxygen)
2. CC=C=N[N+](=O)O; ΔE 1.13 eV; barrier 2.23 eV  (addition)
3. O=[N+](O)N=C1CC1; ΔE 1.30 eV; barrier 2.51 eV
4. C=C=N[N+](=O)OC; ΔE 1.41 eV; barrier 3.86 eV


Start: CC#CCC#N.O=[N+]=O
1. CC(=C=CC#N)[N+](=O)O; ΔE -1.07 eV; barrier 0.75 eV  (addition)
2. CC#CCC#[N+][O-].N#[O+]; ΔE 0.13 eV; barrier 1.52 eV  (substitution at oxygen)
3. CC#C[CH+]C#N.O=NO; ΔE 0.23 eV; barrier 1.81 eV  (hydrogen transfer between molecules)


Start: CC(=O)OCC#N.O=[N+]=O
1. CC#[O+].N#CCO[N+](=O)[O-]; ΔE 0.62 eV; barrier 1.24 eV  (substitution at oxygen)
2. CC(=O)OCC#[N+][O-].N#[O+]; ΔE 0.45 eV; barrier 1.89 eV  (substitution at oxygen)
3. CC#[O+].N#CCOON=O; ΔE 1.91 eV; barrier 2.34 eV  (substitution at oxygen)


Start: N#CCCCO.O=[N+]=O
1. N#[O+].[O-][N+]#CCCCO; ΔE 0.40 eV; barrier 1.75 eV  (substitution at oxygen)
2. O=[N+](O)N=C=CCCO; ΔE 0.92 eV; barrier 2.19 eV  (addition)


Start: N#CCc1ccc(Cl)cc1.O=[N+]=O
1. N#CCC1=C[C@@H]2C(Cl)=C[C@H]1O[N+]2=O; ΔE 0.21 eV; barrier 0.55 eV  ([4+2] cycloaddition)
2. N#CCC1=C[C@@H]2O[N+](=O)[C@H]1C=C2Cl; ΔE 0.19 eV; barrier 0.63 eV  ([4+2] cycloaddition)